Isomers by computed energy, kcal/mol (gas phase, electronic energies; best shapes found)

| isomer | energy |
|---|---|
| C[Si@@H](O)[C@H](C=O)CCS | 0.0 |
| C[SiH2]O/C=C(/O)CCS | 28.6 ± 0.6 |
| C[SiH2][C@@]1(O)CCS[C@H]1O | 35.3 ± 0.6 |
| C[SiH2]C(O)(C=O)CCS | 43.2 ± 0.6 |

| isomer | energy |
|---|---|
| CC(=O)CC(O)(F)F | 0.0 |
| C/C(O)=C\C(O)(F)F | 13.4 ± 0.6 |
| C=C(O)CC(O)(F)F | 13.9 ± 0.6 |

| isomer | energy |
|---|---|
| COC1=C(S)C(O)C1=O | 0.0 |
| COC1(C=O)S/C1=C\O | 11.7 ± 0.7 |
| COC(=C=O)/C(S)=C/O | 12.4 ± 0.6 |

| isomer | energy |
|---|---|
| N=C=CC1=CCOC1 | 0.0 |
| C=C(C#CN)CC=O | 10.4 ± 0.6 |
| NC#CC1=CCOC1 | 12.1 ± 0.6 |

| isomer | energy |
|---|---|
| O=C1OCN=C1CF | 0.0 |
| O=C1OCN/C1=C/F | 13.8 ± 0.6 |
| [O-]c1oc[nH+]c1CF | 14.5 ± 0.6 |
| O=C/N=C(\C=O)CF | 24.1 ± 0.6 |
| C#[N+]/C(CF)=C(/[O-])O | 35.4 ± 0.6 |

| isomer | energy |
|---|---|
| O=C1[C@@H]2OCN3[C@@H]2[C@@]13O | 0.0 |
| O=C1COCN=C=C1O | 2.2 ± 0.6 |
| [O-]C1=C(O)COC[N+]#C1 | 19.9 ± 0.6 |
| O=CCO/C=N\C#CO | 21.4 ± 0.7 |

| isomer | energy |
|---|---|
| C=C(/C=N/C)C(=O)CC | 0.0 |
| CCC(=O)C1=CN(C)C1 | 14.4 ± 0.6 |
| CCC1=C(/C=N/C)CO1 | 20.9 ± 0.6 |

| isomer | energy |
|---|---|
| C[C@@H]1O[C@H]2P(CCC2(C)C)O1 | 0.0 |
| CP1CCC(C)(C)C1OC=O | 6.8 ± 0.8 |
| CP1CC[C@@](C)(CC=O)[C@H]1O | 19.3 ± 0.8 |
| CP(C=O)CCC(C)(C)C=O | 27.3 ± 0.8 |

| isomer | energy |
|---|---|
| C=C1CSC/C(=C\Cl)O1 | 0.0 |
| Cl/C=C1\CSCC12CO2 | 4.1 ± 0.6 |
| C=C(C)O/C(C=S)=C/Cl | 12.5 ± 0.6 |
| C=C(C=S)OC(=C)CCl | 13.3 ± 0.6 |
| C#CCSCC(=O)CCl | 14.2 ± 0.6 |

| isomer | energy |
|---|---|
| CC(C=O)CC=O | 0.0 |
| CC1=COC(O)C1 | 0.8 ± 0.3 |
| CC(C=O)/C=C/O | 8.8 ± 0.3 |
| CC(/C=C/O)=C\O | 12.6 ± 0.3 |
| C[C@@H]1[C@H](O)[C@@H]1C=O | 15.4 ± 0.4 |